Computed reactant, transition state and product (gas phase, electronic energies; machine-learned potential, ±0.6 kcal/mol)

C=[N+]([O-])[O-].CC(C)(C)CN → C[C-](C)C.NCC[N+](=O)[O-] (substitution at carbon)

Start (Å)
C -0.093 -0.279 -0.239
N 0.697 -1.500 -0.097
C -1.003 -0.012 0.964
C -2.030 -1.132 1.103
C -1.720 1.316 0.744
C -0.166 0.070 2.237
H 0.542 0.602 -0.405
H -0.720 -0.387 -1.128
H 1.148 -1.640 -1.005
H 1.493 -1.275 0.489
H -1.522 -2.092 1.183
H -2.656 -0.981 1.986
H -2.680 -1.166 0.226
H -2.403 1.533 1.570
H -2.301 1.293 -0.180
H -1.004 2.135 0.670
H 0.614 0.828 2.136
H -0.788 0.331 3.097
H 0.314 -0.886 2.443
C 2.273 1.149 -3.157
N 2.462 0.116 -2.349
O 2.042 -1.054 -2.689
O 3.050 0.266 -1.219
H 1.777 0.960 -4.091
H 2.654 2.102 -2.839

Saddle point (Å), 75.2 kcal/mol above the start
C 0.584 -0.078 -0.639
N 0.990 -1.307 -0.064
C -1.196 0.413 0.909
C -2.094 -0.762 0.718
C -1.767 1.733 0.501
C -0.456 0.410 2.206
H 0.863 0.818 -0.109
H -0.340 -0.077 -1.194
H 1.000 -2.020 -0.787
H 1.963 -1.224 0.214
H -1.523 -1.692 0.799
H -2.903 -0.805 1.473
H -2.578 -0.744 -0.264
H -2.592 2.067 1.160
H -2.173 1.696 -0.515
H -1.008 2.522 0.528
H 0.235 1.256 2.276
H -1.132 0.475 3.080
H 0.124 -0.511 2.309
C 1.782 0.206 -2.185
N 2.719 -0.789 -2.077
O 2.455 -1.937 -2.580
O 3.689 -0.627 -1.256
H 1.147 0.084 -3.050
H 2.193 1.189 -2.004

Product (Å), 54.8 kcal/mol from the start
C 1.265 -0.305 -0.830
N 1.046 -1.530 -0.061
C -1.686 0.956 0.895
C -2.272 -0.317 0.392
C -2.503 2.199 0.813
C -0.629 0.868 1.938
H 1.752 0.412 -0.170
H 0.302 0.122 -1.133
H 0.862 -2.278 -0.724
H 1.972 -1.779 0.287
H -1.493 -1.069 0.259
H -3.005 -0.724 1.107
H -2.799 -0.171 -0.552
H -3.266 2.231 1.608
H -3.035 2.269 -0.137
H -1.888 3.091 0.931
H -0.058 1.794 2.011
H -1.071 0.687 2.932
H 0.052 0.043 1.727
C 2.145 -0.507 -2.068
N 3.240 -1.429 -1.766
O 2.977 -2.682 -2.033
O 3.927 -1.088 -0.702
H 1.583 -0.950 -2.888
H 2.565 0.453 -2.381

Bond lengths, start to saddle to product (Å; atoms in order): C1–C3 1.53, 2.41, 3.64; C1–C20 4.02, 1.98, 1.53


CC[C@@H](C)[C@@H](C)CBr → Br.C=C(C)C(C)CC (loss of hydrogen bromide)

Start (Å)
C 0.242 -1.922 0.909
C -0.036 -0.542 1.499
C 0.309 0.681 0.637
C 1.813 0.796 0.410
C -0.475 0.839 -0.688
C -0.002 -0.036 -1.845
C -1.957 0.657 -0.413
Br -3.070 1.306 -1.878
H 1.247 -1.993 0.495
H -0.462 -2.176 0.119
H 0.150 -2.683 1.682
H -1.086 -0.492 1.796
H 0.536 -0.441 2.424
H 0.017 1.547 1.242
H 2.055 1.700 -0.150
H 2.336 0.842 1.365
H 2.209 -0.054 -0.145
H -0.332 1.880 -0.992
H -0.588 0.183 -2.735
H 1.043 0.153 -2.080
H -0.111 -1.095 -1.624
H -2.229 -0.387 -0.288
H -2.279 1.225 0.455

Saddle point (Å), 53.4 kcal/mol above the start
C 0.448 -1.892 1.209
C 0.036 -0.495 1.659
C 0.207 0.616 0.613
C 1.671 0.926 0.332
C -0.572 0.322 -0.665
C 0.079 -0.371 -1.840
C -1.969 0.397 -0.607
Br -2.442 2.858 -1.512
H 1.474 -1.915 0.845
H -0.202 -2.263 0.416
H 0.377 -2.593 2.039
H -1.009 -0.519 1.977
H 0.616 -0.211 2.539
H -0.241 1.519 1.040
H 1.769 1.753 -0.371
H 2.173 1.209 1.256
H 2.198 0.068 -0.084
H -0.952 1.413 -1.088
H -0.608 -0.415 -2.683
H 0.973 0.157 -2.160
H 0.369 -1.387 -1.575
H -2.588 0.060 -1.424
H -2.474 0.748 0.281

Product (Å), 13.2 kcal/mol from the start
C 0.698 -1.951 1.212
C 0.114 -0.631 1.698
C 0.054 0.494 0.650
C 1.447 0.996 0.279
C -0.772 0.078 -0.554
C -0.067 -0.452 -1.770
C -2.106 0.194 -0.527
Br -0.978 3.543 -1.789
H 1.708 -1.830 0.820
H 0.079 -2.390 0.429
H 0.747 -2.667 2.030
H -0.900 -0.809 2.063
H 0.696 -0.266 2.548
H -0.477 1.324 1.124
H 1.393 1.835 -0.414
H 1.967 1.334 1.176
H 2.053 0.217 -0.182
H -1.352 2.242 -1.330
H -0.783 -0.815 -2.504
H 0.533 0.334 -2.234
H 0.614 -1.262 -1.514
H -2.717 -0.128 -1.359
H -2.615 0.596 0.340

Bond lengths, start to saddle to product (Å; atoms in order): C5–H18 1.09, 1.23, 2.37; C7–Br8 1.95, 2.66, 3.75; Br8–H18 2.93, 2.12, 1.43


CCC#C[O-].F → CC/C=C(\[O-])F (addition)

Start (Å)
C 0.966 0.230 -0.081
C -0.284 0.311 0.732
C 2.148 -0.185 0.134
O 3.301 -0.539 0.206
C -1.416 -0.537 0.150
H 0.771 0.772 -1.621
H -0.112 0.003 1.769
H -0.636 1.347 0.779
H -2.332 -0.446 0.740
H -1.121 -1.587 0.121
H -1.626 -0.224 -0.873
F 0.518 1.128 -2.522

Saddle point (Å), 11.8 kcal/mol above the start
C 0.740 0.377 -0.319
C -0.409 0.371 0.646
C 1.931 -0.082 -0.009
O 2.950 -0.509 0.377
C -1.569 -0.502 0.167
H 0.740 0.721 -1.359
H -0.077 0.024 1.628
H -0.780 1.391 0.792
H -2.417 -0.459 0.855
H -1.248 -1.539 0.073
H -1.905 -0.174 -0.816
F 2.222 0.653 -2.498

Product (Å), -13.5 kcal/mol from the start
C 0.672 0.513 -0.567
C -0.378 0.430 0.494
C 1.927 0.007 -0.352
O 2.483 -0.539 0.600
C -1.537 -0.509 0.143
H 0.443 0.947 -1.530
H 0.098 0.080 1.412
H -0.805 1.418 0.721
H -2.303 -0.539 0.927
H -1.162 -1.520 -0.020
H -2.019 -0.187 -0.784
F 2.760 0.168 -1.510

Bond lengths, start to saddle to product (Å; atoms in order): H6–F12 1.00, 1.87, 2.44; C1–H6 1.64, 1.09, 1.08; C3–F12 3.38, 2.61, 1.44